Partners for BrCC1CC1: lowest computed barriers found (gas phase, electronic energies; relative to the pair in contact; products in contact; from a machine-learned potential, ±0.6 kcal/mol)

| partner | products | barrier (kcal/mol) | reaction energy (kcal/mol) |
|---|---|---|---|
| methanethiolate | CSCC1CC1.[Br-] | 7 | -34 |
| cyanomethanide | N#CCCC1CC1.[Br-] | 7 | -60 |
| cyanide | N#CCC1CC1.[Br-] | 13 | -42 |
| borohydride | B.CC1CC1.[Br-] | 16 | -15 |
| methaniminium | [CH2+]CC(CN)CBr | 17 | 9 |
| bromide | C=CCCBr.[Br-] | 27 | -5 |